[R]C[N+](C)(C)CC (loss of methane): computed barriers for 6 substituents R (electronic energies, gas phase; closed-shell steps only; lowest routes found; machine-learned potential)

R = 4-pyridyl: CC[N+](C)(C)Cc1ccncc1 → C.C/C=[N+](\C)Cc1ccncc1

barrier, kcal/mol
CC[N+](C)(C)Cc1ccncc1 → C.C/C=[N+](\C)Cc1ccncc1: 100.1 ± 1.0
CC[N+](C)(C)C → C.CC=[N+](C)C: 100.5 ± 0.6
CC[N+](C)(C)CC1CCC1 → C.C/C=[N+](\C)CC1CCC1: 100.8 ± 0.8
CC[N+](C)(C)CC → C.C/C=[N+](\C)CC: 101.0 ± 0.7
C=CCC[N+](C)(C)CC → C.C=CCC/[N+](C)=C/C: 101.2 ± 0.8
C#CCC[N+](C)(C)CC → C.C#CCC/[N+](C)=C/C: 101.7 ± 0.8